Isomers by computed energy, eV (gas phase, electronic energies; best shapes found; ±0.03 eV)

isomer,energy
C=C(C)/C(C)=C1\C=NC1C,0.00
C=C(C)C1(C)C=C1C(C)=N,0.84
C=C(C)[C@@]1(C)C2=C(C)N[C@@H]21,2.50

---

isomer,energy
ONC(=S)Nc1ccco1,0.00
ONC(=S)/N=C1/CC=CO1,0.34
O/N=C(/S)Nc1ccco1,0.47
ON/C(S)=N\c1ccco1,0.58
[O-]NC(=S)/[NH+]=C1\CC=CO1,1.12
O/N=C(\[S-])[NH2+]c1ccco1,1.13